Partners for O=C/C=C/OC(F)(F)F: lowest computed barriers found (gas phase, no zero-point energy; reactants and products apart; closed-shell steps only; ±0.9 kcal/mol)

| partner | products | barrier (kcal/mol) | reaction energy (kcal/mol) |
|---|---|---|---|
| methylborane | CBC(C=O)COC(F)(F)F | 0.1 | -33.7 |
| ozone | O=C[C@H]1OOO[C@@H]1OC(F)(F)F | 8.4 | -52.6 |
| 1-methoxybutadiene | CO[C@H]1C=CC[C@@H](OC(F)(F)F)[C@@H]1C=O | 17.1 | -38.2 |
| isoprene | CC1=CC[C@H](OC(F)(F)F)[C@@H](C=O)C1 | 19.1 | -43.1 |
| vinyl alcohol | C=COC(/C=C\O)OC(F)(F)F | 19.4 | -10.3 |
| hydrogen chloride | OC(Cl)/C=C/OC(F)(F)F | 20.5 | -6.2 |
| furan | O=C[C@H]1[C@H](OC(F)(F)F)[C@H]2C=C[C@@H]1O2 | 22.4 | -10.2 |
| cyclopentadiene | FC(F)(F)O[C@H]1C=CO[C@H]2CC=C[C@@H]12 | 23.3 | -24.3 |
| ethanol | CCOC(O)/C=C/OC(F)(F)F | 33.3 | -11.6 |
| imidazole | O[C@H](/C=C/OC(F)(F)F)[C@H]1C=NC=N1 | 35.2 | 2.5 |
| methanethiol | CSC(O)/C=C/OC(F)(F)F | 36.5 | -12.6 |
| pyridine | O/C=C\C(OC(F)(F)F)c1ccccn1 | 44.7 | -22.1 |
| boron trifluoride | FB(F)OC(F)(F)F.O=C/C=C/F | 56.9 | 17.0 |